Easiest reactions found, calculated (electronic energies, gas phase; products apart; ±0.8 kcal/mol)

{
  "reactant": "C=C=C=NC(=C=C=S)OC",
  "reactions_kcal_mol": [
    {
      "product": "C=C1C#[N+]C(OC)=C=C1[S-]",
      "barrier": 20.4,
      "reaction_energy": 13.9,
      "type": "ring closure (ring of 6)"
    },
    {
      "product": "C=C=C=NC#CC=S.C=O",
      "barrier": 60.6,
      "reaction_energy": 30.2,
      "type": "loss of formaldehyde"
    },
    {
      "product": "C=C=C=NC(=O)C#CSC",
      "barrier": 60.9,
      "reaction_energy": -9.7,
      "type": "[1,5] shift of a group"
    }
  ]
}

---

{
  "reactant": "C=CC#CC(CC)(N=N)OC",
  "reactions_kcal_mol": [
    {
      "product": "C=CC#C/C(CC)=N\\N.C=O",
      "barrier": 41.7,
      "reaction_energy": -1.0,
      "type": "loss of formaldehyde"
    },
    {
      "product": "C=CC=C=C(CC)N=N.C=O",
      "barrier": 48.4,
      "reaction_energy": 8.1,
      "type": "loss of formaldehyde"
    },
    {
      "product": "C=C=C=C=C(CC)N=N.CO",
      "barrier": 78.6,
      "reaction_energy": 31.2,
      "type": "loss of methanol"
    },
    {
      "product": "CCC(=C=C=CCOC)N=N",
      "barrier": 81.5,
      "reaction_energy": 7.3,
      "type": "[1,5] shift of a group"
    }
  ]
}